Easiest reactions found, calculated (electronic energies, gas phase; products apart; from a machine-learned potential, ±1.8 kJ/mol)

# CC(=S)CCO
- C=C(C)S.C=O: ΔE = 102 kJ/mol, Ea = 168 kJ/mol  (loss of formaldehyde)
- CC1(S)CCO1: ΔE = 49 kJ/mol, Ea = 189 kJ/mol
- C/C(S)=C/CO: ΔE = 19 kJ/mol, Ea = 215 kJ/mol  ([1,3] hydrogen shift)
- C=CC(C)=S.O: ΔE = 45 kJ/mol, Ea = 251 kJ/mol  (loss of water)
- C=C(S)CCO: ΔE = 22 kJ/mol, Ea = 262 kJ/mol  ([1,3] hydrogen shift)
- CC1CCOS1: ΔE = 27 kJ/mol, Ea = 333 kJ/mol
- C=O.CC(C)=S: ΔE = 84 kJ/mol, Ea = 386 kJ/mol  (loss of formaldehyde)
- C.S=C1CCO1: ΔE = 76 kJ/mol, Ea = 405 kJ/mol  (loss of methane)